Computed reactions, easiest found (gas phase, no zero-point energy; products apart; machine-learned potential, ±0.5 kcal/mol)

reaction, reaction energy, barrier (kcal/mol)
C#CC(S)(/N=C1/CN1C)OC>>C#CC([S-])(NC1=[N+](C)C1)OC  16.7  34.7
C#CC(S)(/N=C1/CN1C)OC>>C#CC(=S)/N=C1/CN1C.CO  8.0  35.6
C/C(N)=C\[SiH2]N>>C/C([NH-])=C\[SiH2][NH3+]  43.9  53.0
C/C(N)=C\[SiH2]N>>CC(=N)C[SiH2]N  -1.1  62.5
C/C(N)=C\[SiH2]N>>CC#C[SiH2]N.N  25.3  73.7
C[SiH2]C(C)(Cl)N(C)C>>CN(C)C(C)(C)[SiH2]Cl  -18.6  19.7
C[SiH2]C(C)(Cl)N(C)C>>C[SiH-]C(C)(Cl)[NH+](C)C  53.1  61.8
Cc1cc(F)n[nH]1>>Cc1cc(F)[nH]n1  3.3  50.5
Cc1cc(F)n[nH]1>>CC1C=C(F)N=N1  28.7  53.2
Cc1cc(F)n[nH]1>>C=C1C=C(F)NN1  34.3  108.0